CSC(=O)CS(C)=O with 12 partners: lowest calculated barriers found (gas phase, electronic energies; relative to separate molecules; products in contact; closed-shell steps only; ±4 kJ/mol)

hydrogen fluoride: CSC(O)(F)CS(C)=O, barrier 150 kJ/mol, ΔE -4 kJ/mol
nitrone: CS/C([O-])=C/[S+](C)OCN(C)O, barrier 70 kJ/mol, ΔE 11 kJ/mol
isoprene: C/C=C(/C)CC(C(=O)SC)S(C)=O, barrier 223 kJ/mol, ΔE -94 kJ/mol
hydrogen cyanide: CS/C(=C/S(C)=O)OC=N, barrier 175 kJ/mol, ΔE 61 kJ/mol
ammonia: CSC(N)(O)CS(C)=O, barrier 129 kJ/mol, ΔE -2 kJ/mol
N,N-dimethylvinylamine: CC=[N+](C)C.CS/C([O-])=C/S(C)=O, barrier 151 kJ/mol, ΔE 30 kJ/mol
methyl vinyl ether: COC(C)O[S+](C)/C=C(\[O-])SC, barrier 141 kJ/mol, ΔE -20 kJ/mol
1,3-butadiene: C=C=CCC(O)(CS(C)=O)SC, barrier 218 kJ/mol, ΔE 37 kJ/mol
cyclopentadiene: [CH2-][S+](CC(=O)SC)OC1CC=CC1, barrier 266 kJ/mol, ΔE 70 kJ/mol
methyl azide: C/N=N/N=S(C)(=O)CC(=O)SC, barrier 122 kJ/mol, ΔE 45 kJ/mol
silane: CSC(=O)C[SH+]C.[O-][SiH3], barrier 96 kJ/mol, ΔE -26 kJ/mol
dimethylamine: CSC(O)(CS(C)=O)N(C)C, barrier 152 kJ/mol, ΔE -23 kJ/mol